Calculated start, saddle point and product (gas phase, no zero-point energy; machine-learned potential, ±0.7 kcal/mol)

N#CC[C@@H]1C=C[C@H](O)C=C1 → N#CCC1=C[C@@H]2[C@H](O)[C@@H]2C1

19
reactant, positions in Å
C 0.609 0.844 -1.056
C -0.709 1.020 -1.136
C -1.645 0.767 0.008
C -0.921 0.548 1.303
C 0.397 0.373 1.384
C 1.293 0.357 0.184
O -2.513 -0.328 -0.281
C 1.820 -1.085 -0.047
C 0.697 -1.983 -0.311
N -0.247 -2.620 -0.511
H 1.232 1.005 -1.928
H -1.164 1.325 -2.068
H -2.319 1.619 0.114
H -1.536 0.499 2.192
H 0.860 0.179 2.345
H 2.178 0.968 0.379
H -1.965 -1.116 -0.380
H 2.356 -1.442 0.832
H 2.502 -1.113 -0.895

19
transition state, 61.9 kcal/mol above the reactant
C 0.424 0.553 -1.039
C -0.741 1.344 -0.984
C -1.703 1.149 0.129
C -0.935 0.825 1.369
C 0.190 0.045 1.342
C 0.849 -0.234 0.127
O -2.669 0.119 -0.165
C 1.948 -1.245 -0.007
C 1.417 -2.536 -0.466
N 0.968 -3.536 -0.835
H 0.898 0.345 -1.992
H -0.947 2.045 -1.778
H -2.318 2.032 0.276
H -1.335 1.150 2.320
H 0.629 -0.305 2.268
H 1.287 1.095 -0.413
H -2.187 -0.709 -0.247
H 2.451 -1.401 0.947
H 2.699 -0.920 -0.728

19
product, +13.6 kcal/mol relative to the reactant
C 0.434 0.601 -0.977
C -0.628 1.529 -0.415
C -1.860 0.886 0.136
C -0.741 1.232 1.089
C 0.234 0.143 1.331
C 0.858 -0.233 0.208
O -2.228 -0.418 -0.168
C 1.850 -1.352 0.084
C 1.344 -2.423 -0.781
N 0.911 -3.249 -1.464
H 0.038 -0.027 -1.781
H -0.695 2.540 -0.787
H -2.738 1.512 0.197
H -0.897 2.001 1.830
H 0.381 -0.316 2.299
H 1.282 1.153 -1.389
H -1.481 -0.999 0.004
H 2.077 -1.772 1.062
H 2.785 -0.990 -0.349

Changing bonds at start, saddle and product (Å; atoms numbered as listed): C6-H16 1.09, 1.50, 2.16; C1-H16 2.13, 1.20, 1.09; C2-C4 2.49, 2.42, 1.54